Isomers, calculated energies in kcal/mol (electronic energies, gas phase; best shapes found; machine-learned potential, ±0.5 kcal/mol)

| isomer | energy |
|---|---|
| OB(O)N1CC1 | 0.0 |
| C=[N+]([CH2-])B(O)O | 25.2 |
| O[B-]1=NCC[OH+]1 | 43.7 |
| O[B-]1([OH2+])C2CN21 | 71.0 |

| isomer | energy |
|---|---|
| CC1=NNC(=N)CS1 | 0.0 |
| CC1=NN=C(N)CS1 | 1.0 |
| C=C1NN=C(N)CS1 | 10.7 |
| C/C=N/N=C(/N)C=S | 16.9 |
| CC1N=NC(N)=CS1 | 17.4 |
| CC1N=NC(=N)CS1 | 21.4 |
| CS/C(C)=N\N=C=N | 25.6 |
| C=C(N)/N=N/C(C)=S | 27.9 |

| isomer | energy |
|---|---|
| CC(=O)CCCC(C)C(=O)O | 0.0 |
| C[C@H]1CCC[C@](C)(O)OC1=O | 3.2 |
| C/C(O)=C/CCC(C)C(=O)O | 8.3 |
| C=C(O)CCCC(C)C(=O)O | 12.9 |
| CC(=C=O)CCCC(C)(O)O | 31.3 |
| C=CCC(C)(O)O/C(O)=C/C | 44.7 |

| isomer | energy |
|---|---|
| NC1CSNO1 | 0.0 |
| N=CCSNO | 12.0 |
| [NH3+]C1[CH-]SNO1 | 56.5 |